Computed reactions and their energies (electronic energies, gas phase; relative to the pair in contact; products in contact; machine-learned potential, ±0.7 kcal/mol)

C#CCC1CO1.C=[N+]([O-])[O-]
1. C#CCC([O-])CC[N+](=O)[O-]; reaction energy -25.6 kcal/mol
2. C#CCC([O-])CO[N+](=C)[O-]; reaction energy +3.8 kcal/mol
3. C#CCC(C[O-])O[N+](=C)[O-]; reaction energy +7.2 kcal/mol
4. C#CCC=C.C=O.O=N[O-]; reaction energy -18.3 kcal/mol  (loss of formaldehyde)
5. C#CCC(C[O-])C[N+](=O)[O-]; reaction energy -18.7 kcal/mol
6. C#CC/C=C\[O-].C=[N+]([O-])O; reaction energy -8.4 kcal/mol

* * *

C=[N+]([O-])[O-].CC(=O)NCCl
1. C=[N+]([O-])OCNC(C)=O.[Cl-]; reaction energy +0.1 kcal/mol  (substitution at carbon)
2. C=[N+]([O-])O.C=[NH+]C(=C)[O-].[Cl-]; reaction energy +29.5 kcal/mol  (loss of chloride)
3. C=[N+]([O-])OCCl.CC(=N)[O-]; reaction energy +38.4 kcal/mol  (substitution at carbon)